Calculated reaction path (electronic energies, gas phase; from a machine-learned potential, ±0.02 eV)

COC#CC(C)(N)[SiH3] → COC1=[C-]C(C)([SiH3])[NH2+]1 (ring closure (ring of 4))

Reactant (Å):
C 1.497 2.354 2.474
O 1.854 1.026 2.055
C 1.077 0.560 1.117
C 0.352 0.143 0.247
C -0.469 -0.447 -0.807
C -1.956 -0.205 -0.545
N -0.131 0.184 -2.105
Si -0.092 -2.309 -0.838
H 0.492 2.351 2.888
H 2.220 2.632 3.233
H 1.551 3.033 1.626
H -2.554 -0.641 -1.347
H -2.266 -0.648 0.399
H -2.149 0.867 -0.518
H -0.582 -0.324 -2.858
H 0.868 0.128 -2.265
H -0.871 -2.899 -1.950
H 1.346 -2.502 -1.103
H -0.468 -2.973 0.426

Transition state (Å), 1.98 eV above it:
C 1.276 2.740 1.162
O 1.765 1.397 1.040
C 0.828 0.507 0.821
C 0.043 -0.437 1.283
C -0.479 -0.786 -0.104
C -1.954 -0.496 -0.305
N 0.367 0.249 -0.876
Si 0.012 -2.554 -0.545
H 0.503 2.778 1.927
H 2.124 3.353 1.442
H 0.873 3.079 0.207
H -2.276 -0.680 -1.331
H -2.539 -1.126 0.362
H -2.167 0.542 -0.040
H -0.184 0.920 -1.405
H 1.086 -0.139 -1.482
H -0.452 -2.884 -1.914
H 1.486 -2.642 -0.522
H -0.593 -3.493 0.412

Product (Å), at 1.74 eV:
C 1.627 2.100 1.871
O 1.551 1.722 0.498
C 0.567 0.814 0.305
C -0.389 0.147 0.967
C -0.706 -0.547 -0.369
C -2.043 -0.226 -0.994
N 0.442 0.294 -1.081
Si -0.221 -2.367 -0.285
H 1.841 1.228 2.487
H 2.426 2.830 1.942
H 0.680 2.529 2.194
H -2.147 -0.617 -2.009
H -2.820 -0.668 -0.372
H -2.210 0.855 -0.993
H 0.115 0.954 -1.785
H 1.244 -0.222 -1.444
H -0.522 -3.073 -1.554
H 1.240 -2.412 -0.065
H -0.952 -3.010 0.815

Changing bonds at start, saddle and product (Å; atoms numbered as listed): C3-N7 3.46, 1.78, 1.49


COC(=C=O)C(C)(S)CCl → CO[C@@]1(C=O)S[C@@]1(C)CCl

Reactant (Å):
C 1.538 1.646 -1.315
O 1.443 0.607 -0.345
C 0.271 0.617 0.392
C 0.056 1.641 1.212
O -0.058 2.610 1.850
C -0.597 -0.613 0.394
C 0.248 -1.869 0.559
S -1.802 -0.441 1.768
C -1.515 -0.719 -0.829
Cl -0.620 -0.850 -2.365
H 2.430 1.438 -1.898
H 0.663 1.647 -1.963
H 1.642 2.619 -0.832
H -0.390 -2.751 0.570
H 0.956 -1.946 -0.265
H 0.810 -1.824 1.490
H -0.916 -0.671 2.743
H -2.130 -1.612 -0.752
H -2.148 0.161 -0.908

Transition state (Å), 1.23 eV above it:
C 1.386 2.001 -1.036
O 1.091 0.644 -0.653
C 0.150 0.477 0.258
C 0.029 1.266 1.431
O 0.209 2.398 1.793
C -0.608 -0.812 0.296
C 0.260 -2.035 0.553
S -1.799 -0.477 1.636
C -1.476 -0.962 -0.962
Cl -0.533 -1.251 -2.456
H 2.381 1.978 -1.469
H 0.658 2.316 -1.779
H 1.352 2.661 -0.172
H -0.367 -2.925 0.615
H 0.979 -2.164 -0.256
H 0.793 -1.919 1.493
H -0.426 0.383 2.193
H -2.129 -1.821 -0.854
H -2.072 -0.068 -1.122

Product (Å), at -0.77 eV:
C -0.392 2.588 -0.598
O -0.015 1.236 -0.862
C 0.128 0.451 0.239
C 1.262 0.785 1.169
O 2.012 1.708 0.980
C -0.299 -0.970 0.092
C 0.488 -2.103 0.709
S -1.396 -0.015 1.197
C -0.955 -1.308 -1.223
Cl 0.274 -1.760 -2.444
H 0.400 3.120 -0.080
H -0.572 3.037 -1.570
H -1.312 2.599 -0.010
H -0.142 -2.990 0.758
H 1.356 -2.333 0.093
H 0.813 -1.869 1.719
H 1.341 0.140 2.057
H -1.611 -2.166 -1.102
H -1.503 -0.463 -1.618

Bond lengths, start to saddle to product (Å; atoms in order): S8-H17 1.34, 1.71, 2.87; C3-S8 2.70, 2.57, 1.86; C4-H17 2.94, 1.25, 1.10


CC1(N)CSC1=C=O → CC(=N)CSC=C=O

Reactant (Å):
C 0.949 1.183 0.283
C 0.020 0.094 -0.221
N -1.022 0.684 -1.024
C 0.791 -1.007 -0.987
S 0.793 -2.132 0.468
C -0.376 -0.871 0.914
C -1.324 -0.818 1.810
O -2.186 -0.742 2.597
H 0.410 1.869 0.938
H 1.350 1.743 -0.562
H 1.767 0.744 0.850
H -1.461 1.459 -0.544
H -1.741 0.006 -1.243
H 0.201 -1.426 -1.798
H 1.781 -0.726 -1.335

Transition state (Å), 1.64 eV above it:
C 1.077 1.321 0.160
C 0.201 0.428 -0.633
N -0.948 0.856 -1.049
C 0.661 -0.919 -1.034
S 0.678 -1.855 0.533
C -0.769 -1.151 1.137
C -1.440 -1.386 2.202
O -2.156 -1.489 3.147
H 0.525 2.151 0.590
H 1.863 1.702 -0.495
H 1.538 0.728 0.947
H -1.336 1.710 -0.679
H -1.584 0.209 -1.488
H -0.030 -1.364 -1.750
H 1.671 -0.882 -1.442

Product (Å), at -0.32 eV:
C 1.471 1.588 -0.057
C 0.293 0.830 -0.599
N -0.849 1.325 -0.881
C 0.482 -0.644 -0.804
S 0.457 -1.537 0.784
C -1.205 -1.312 1.282
C -2.030 -2.306 1.011
O -2.727 -3.200 0.777
H 1.206 2.618 0.173
H 2.279 1.587 -0.789
H 1.848 1.107 0.845
H -0.859 2.325 -0.679
H -1.575 -0.419 1.758
H -0.300 -1.038 -1.447
H 1.462 -0.863 -1.230

Changing bonds at start, saddle and product (Å; atoms numbered as listed): C2-C6 1.54, 2.56, 3.22; N3-H13 1.01, 1.01, 3.24; C6-H13 2.70, 3.07, 1.08